Easiest reactions found, calculated (gas phase, electronic energies; reactants and products apart; closed-shell steps only; machine-learned potential)

product, reaction energy, barrier (kcal/mol)

Start: O=C(O)C1C=CO1
O=C/C=C/C(=O)O	-29 ± 1	27 ± 1
O=C/C=C\C(=O)O	-27 ± 1	29 ± 1
C#C.O=CC(=O)O	+19 ± 1	80 ± 1

* * *

Start: O=C(Cl)C(O)(F)F
Cl.O=C(F)F.[C-]#[O+]	+7 ± 1	35 ± 1
OC1(Cl)OC1(F)F	+31 ± 1	46 ± 1
F.O=C(F)C(=O)Cl	+9 ± 1	49 ± 1
O=C(F)C(O)(F)Cl	+3 ± 1	79 ± 1

* * *

Start: C/C(O)=C/N.Nc1ccc(N)o1
C[C@@](O)(C=N)[C@@]1(N)CC=C(N)O1	-16 ± 1	33 ± 1
C=C(O)[C@@H](N)[C@]1(N)CC=C(N)O1	-11 ± 1	43 ± 1

* * *

Start: NN=C1CC(=S)C1
N/N=C1/C[C@@H]2S[C@H]12	+3 ± 1	52 ± 1
CC1(N=N)CC1=S	+17 ± 1	72 ± 1
NNC1=CC(=S)C1	-2 ± 1	76 ± 1

* * *

Start: CC1=NNS1.N#C/C(Br)=C/O
C[C@@]1([C@](Br)(C#N)C=O)NNS1	-4 ± 1	22 ± 1
C[C@@H]1SNN1[C@](Br)(C#N)C=O	-2 ± 1	34 ± 1
C[C@@]12N=C=C(Br)[C@H](O)N1NS2	+37 ± 1	42 ± 1

* * *

Start: C[C@@H]1B(O)[C@@H]1CNO
C=CC(BO)CNO	-15 ± 1	36 ± 1
C[C@@H]1B(O)[C@@H]1C=N.O	-26 ± 1	62 ± 1

* * *

Start: N[SiH2]C(N)N.O=C=C1CC=N1
NC(N)[Si@@H](N)[C@H]1CC(C=O)=N1	-42 ± 1	34 ± 1
N[SiH2]C(N)NC(=O)C1=NCC1	-58 ± 1	38 ± 1

* * *

Start: ON=C1CCC1
CCCC#[N+][O-]	+2 ± 1	65 ± 1
O=NC1=CCC1.[H][H]	+57 ± 2	79 ± 1
ONC1=CCC1	+15 ± 1	86 ± 1

* * *

Start: C=C=C(C)/C(=C\C)C(=C)C
C=C/C(C)=C(\C=C)C(=C)C	-12 ± 1	32 ± 1

* * *

Start: C=C(Cl)C(C)N=O
C=C(Cl)/C(C)=[NH+]\[O-]	-10 ± 1	45 ± 1
C=CC(=C)Cl.N=O	+25 ± 1	48 ± 1
CC1=NOCC1Cl	-29 ± 1	59 ± 1
C=C(Cl)/C(C)=N/O	-18 ± 1	64 ± 1
C#CCl.C/C=N/O	+30 ± 1	67 ± 1
C=C=C(C)N=O.Cl	+25 ± 1	70 ± 1

* * *

Start: O=C(Cl)C1CC=NN1
C1=NN=CC1.Cl.[C-]#[O+]	+23 ± 1	36 ± 1
Cl.O=C=C1CC=NN1	+38 ± 1	54 ± 1
O=C(Cl)C1C=C[N-][NH2+]1	+38 ± 1	63 ± 1
C=C/N=[NH+]/C=C(/[O-])Cl	+28 ± 1	66 ± 2
O[C@@]1(Cl)[C@@H]2C[C@H]1N=N2	+40 ± 1	67 ± 1
C=C/N=[NH+]/C=C(\[O-])Cl	+28 ± 1	70 ± 2
O=C(Cl)C1C[C]NN1	+37 ± 1	77 ± 1
O/C(Cl)=C1\CC=NN1	+17 ± 1	78 ± 1
Cl[C@@H]1O[C@@H]2C[C@H]1N=N2	+19 ± 1	80 ± 1

* * *

Start: CCC#C/C(C)=C\N
CCC=C=C(C)C=N	+1 ± 1	45 ± 1
CCC1=[C-]C(C)=C[NH2+]1	+45 ± 1	46 ± 1
C/C(=C/N)C1=CC1C	+20 ± 1	77 ± 1